Isomers by computed energy, kcal/mol (gas phase, no zero-point energy; best shapes found; ±0.5 kcal/mol)

CCC#CC=C=S < CCC#CC#CS < CC=C=C=C=CS < SC=C=C=C1CC1
0.0, 9.3, 15.9, 25.6

CC1=NCCC(=N)CO1 < CC12NCCC(=CO1)N2 < CC12N=C(CCN1)CO2
0.0, 32.4, 35.3

N#CC1(N)COC=N1 < N#CC1=NC(N)OC1 < N#CC(=N)COC=N < CO/C=N\C(=N)C#N < [C-]#[N+]C(N)(C#N)CO
0.0, 3.6, 11.0, 16.6, 25.6

NC1=NCC(C=O)=CC1F < N/C=N/CC(=C=CF)C=O < C=N[C@@H](N)[C@H](F)C#CC=O < C=NC(N)C(F)=C=C=CO < N[C@H]1[C@H](F)C2=C=CON1C2
0.0, 41.5, 55.5, 70.1, 103.8

C=C(C=N)/C=C/Cl < C=C=C/C(Cl)=C/N < C=C1C=C(Cl)C1N < C=C=C/C(Cl)=C\N < NC1=C(Cl)[C@@H]2C[C@H]12 < C=C1C[C@@]2(Cl)N[C@@H]12 < C[C@@]12C=C(Cl)[C@@H]1N2 < CC1=CC(Cl)=C1N
0.0, 12.0, 13.1, 15.2, 24.7, 26.8, 37.2, 40.8

C=C(CC)/N=C\N < C=C(CC)NC=N < CC/C(C)=N/C=N < CCC1CN1C=N < C=C(CC)N[C]N
0.0, 0.1, 0.7, 17.9, 23.0

C=C/C=C(\C)SCF < C=C(/C=C\C)SCF < CC1(SCF)C=CC1 < C/C=C/[C-](C)/[S+]=C/F
0.0, 2.6, 11.4, 38.0

C=C=NCCC=O < C=CC(O)C=C=N < C#CNCCC=O < OC1C=C=NCC1
0.0, 7.9, 13.7, 20.2

C=C(Cl)CC=O < C=CC(Cl)C=O < ClC1=CCOC1 < ClCC1=CCO1
0.0, 2.6, 3.3, 23.4

NOC(=O)NS < NOC(=S)NO < NOC(=S)ON < NO/C(S)=[NH+]/[O-] < NOC1(S)NO1
0.0, 39.5, 45.2, 59.4, 61.5